[R]NC(=S)NCCO ([1,3] hydrogen shift): calculated barriers against R (electronic energies, gas phase; lowest routes found; machine-learned potential, ±2 kJ/mol)

R = methyl: CNC(=S)NCCO → C[NH2+]/C([S-])=N/CCO

barrier, kJ/mol
CNC(=S)NCCO → C[NH2+]/C([S-])=N/CCO: 193
NC(=S)NCCO → [NH3+]/C([S-])=N/CCO: 194
OCCNC(=S)NCl → OCC/N=C(\[S-])[NH2+]Cl: 214
C=CCNC(=S)NCCO → C=CC[NH2+]/C([S-])=N/CCO: 191
NCNC(=S)NCCO → NC[NH2+]/C([S-])=N/CCO: 198